Calculated reactions, lowest barriers found (gas phase, electronic energies; products apart, ions in contact; closed-shell steps only)

**CCC1(CCCl)CO1**
→ CC/C(=C\CCl)CO: energy change -30 ± 2 kJ/mol, barrier 247 ± 2 kJ/mol
→ CCC(C=O)CCCl: energy change -72 ± 2 kJ/mol, barrier 251 ± 9 kJ/mol
→ C=CC1(CC)CO1.Cl: energy change +79 ± 2 kJ/mol, barrier 254 ± 2 kJ/mol
→ C/C=C(/CO)CCCl: energy change -37 ± 2 kJ/mol, barrier 257 ± 2 kJ/mol
→ CC/C(=C/CCl)CO: energy change -29 ± 2 kJ/mol, barrier 263 ± 2 kJ/mol
→ C/C=C(\CO)CCCl: energy change -32 ± 2 kJ/mol, barrier 264 ± 2 kJ/mol
→ CC[C@]1(CO)C[C@H]1Cl: energy change -4 ± 2 kJ/mol, barrier 312 ± 2 kJ/mol
→ CCC12CC[O+]1C2.[Cl-]: energy change +236 ± 2 kJ/mol, barrier 322 ± 2 kJ/mol